Calculated relative energies of isomers, kJ/mol (gas phase, electronic energies; best shapes found; ±2 kJ/mol)

O=C1CC=CC=C=N1  0
O=C1CC2C=CC2=N1  10
C=CC1C=C1N=C=O  87
C=CC1=CC/1=N/C=O  100

---

CC1=CC[C@@H]2CN[C@H]1C2  0
CC1=CC=C(CN)CC1  18
CC1=CCC(CN)C=C1  28
CC1=C[C@@H]2[C@H](N)[C@@H]2CC1  65
C[C@@H]1[C@H]2C=C(CN)C[C@@H]12  75
C=C/C(C)=C\C=C/CN  104

---

[C-]#[N+]C/C(C)=C\O  0
C/C(=C/O)C1=NC1  36
C/C(C=O)=C1\CN1  38
C/C(CO)=C1C=N/1  135

---

NC1C=CC(=O)O1  0
N=CC(O)C=C=O  142
NC(O)C=C=C=O  202
NC1C=C=C(O)O1  256

---

CCC(=N)C(CCl)C(N)=O  0
CCC(=N\N)/C(O)=C\CCl  174
CC[C@@]1(NN)C(=O)[C@H]1CCl  311

---

OC(=S)C=S  0
OC1SC1=S  51
OC(S)=C=S  97
OC#CSS  150
OC([S-])=C=[SH+]  170